Loss of ethylene: 6 computed examples (gas phase, no zero-point energy; products apart; closed-shell steps only; machine-learned potential)

(barrier, reaction energy; kcal/mol)
- C=C(CC)C(CC)CC → C=C.CC/C=C(/C)CC: 59.6 ± 0.4, +24.9 ± 0.4
- C=COC#C[SiH2]SCC → C=C.CCS[SiH]=C=C=O: 68.5 ± 0.6, -3.2 ± 0.6
- C=NC(C)N(C)CC → C=C.C=NC(C)NC: 69.2 ± 0.6, +22.4 ± 0.6
- NC(=O)CCO → C=C.NC(=O)O: 78.6 ± 0.4, +11.5 ± 0.4
- C=CCCO → C=C.C=CO: 87.4 ± 0.3, +22.6 ± 0.2
- OCCCF → C=C.OCF: 113.0 ± 0.4, +23.0 ± 0.3